Loss of nitrogen, calculated barrier (gas phase, electronic energies; relative to separate molecules; closed-shell steps only; machine-learned potential)

barrier in kcal/mol
CN1CNN=C=C1CN=N | C=C1C=NNCN1C.N#N | 3 ± 1
C=C(O)C#CC(=S)N=N | C=C(O)C=C=C=S.N#N | 12 ± 1
C=C(O)C#CC(=S)N=N | C=C(O)C#C[C]S.N#N | 13 ± 1
CCCC(=O)N=[N+]=[N-].[CH2-][S+](C)C | C=NC(=O)CCC.CSC.N#N | 25 ± 1
C=C1CS[C@@H](C)N=N[C@@]1(C)F | C/C(F)=C1/CSC(C)C1.N#N | 27 ± 2
ClC1CCNN=N1 | ClC1CCN1.N#N | 41 ± 1
CC[C@@]12CN=N[C@@H]1O2 | C=C(C=O)CC.N#N | 41 ± 1
C[C@]1(N)CN=N[C@@]1(C)[SiH3] | C[C@]1(N)C[C@@]1(C)[SiH3].N#N | 42 ± 2